Easiest reactions found, calculated (gas phase, no zero-point energy; relative to the pair in contact; products in contact)

**C#CCBr.[CH2-]C#N**

| product | barrier (kcal/mol) | reaction energy (kcal/mol) | kind |
|---|---|---|---|
| C#CCCC#N.[Br-] | 3.1 ± 0.5 | -64.0 ± 0.6 | substitution at carbon |
| CC#N.[C-]#CCBr | 5.6 ± 0.5 | -7.7 ± 0.5 | hydrogen transfer between molecules |
| C=C=CCC#N.[Br-] | 6.9 ± 0.6 | -53.4 ± 0.6 |  |
| CC#N.[CH-]=C=CBr | 8.1 ± 0.5 | -3.8 ± 0.5 | hydrogen transfer between molecules |
| [CH-]=C(CBr)CC#N | 9.2 ± 0.5 | -17.9 ± 0.5 | addition |


**BrCBr.C[S-]**

| product | barrier (kcal/mol) | reaction energy (kcal/mol) | kind |
|---|---|---|---|
| CSCBr.[Br-] | 6.2 ± 0.4 | -41.0 ± 0.4 | substitution at carbon |


**Clc1ccc(CBr)cc1.[Cl-]**

| product | barrier (kcal/mol) | reaction energy (kcal/mol) | kind |
|---|---|---|---|
| ClCc1ccc(Cl)cc1.[Br-] | 11.2 ± 0.7 | -2.1 ± 0.7 | substitution at carbon |
| C=C1C=CC(Cl)=CC1Cl.[Br-] | 31.5 ± 0.7 | 24.6 ± 0.7 |  |
| C=C1C=CC(Cl)(Cl)C=C1.[Br-] | 33.5 ± 0.7 | 27.9 ± 0.7 |  |


**Clc1ccc(CBr)cc1.[BH4-]**

| product | barrier (kcal/mol) | reaction energy (kcal/mol) | kind |
|---|---|---|---|
| B.Cc1ccc(Cl)cc1.[Br-] | 13.1 ± 0.8 | -19.1 ± 0.8 | loss of bromide |
| B.C=C1C=CC(Cl)=CC1.[Br-] | 27.8 ± 0.7 | 13.7 ± 0.8 | loss of bromide |
| B.C=C1C=CC(Cl)C=C1.[Br-] | 29.4 ± 0.7 | 14.5 ± 0.7 | loss of bromide |